Calculated relative energies of isomers, kcal/mol (electronic energies, gas phase; best shapes found)

C/C=C/C(CC)=N\C(=O)CC < CC=C=C(CC)NC(=O)CC < C/C=C([O-])/[NH+]=C(\C=C\C)CC
0.0, 12.9 ± 0.8, 34.3 ± 0.8

C=CCCC(C)=C=N < CC1[C]NCC12CC2 < C[C@H]1[C]NC[C@@H]2C[C@@H]21 < CC#CNCC1CC1
0.0, 19.1 ± 0.6, 19.8 ± 0.6, 22.9 ± 0.6

ONC1CCOC12CC2 < CCOC1(/C=N\O)CC1 < OCCC(NO)C1=CC1
0.0, 4.9 ± 0.6, 35.7 ± 0.6

C[C@]1(C=N)CCC(=O)[C@@H]1N < C[C@H]1CC[C@](O)(C=N)C1=N < CC(=C=N)CC/C(O)=C\N
0.0, 7.7 ± 0.7, 38.4 ± 0.7

CCC1(C)CNC=N1 < CC1(CN)CCC=N1 < C[C@]12CC[C@H](NC1)N2
0.0, 2.8 ± 0.6, 3.6 ± 0.6

N=C1NOCC1C=O < O/C=N\C1=CCON1 < O[C@H]1N=C2NOC[C@H]21
0.0, 4.8 ± 0.6, 32.6 ± 0.6

C=C1N[SiH2]N=C1Br < CC1=N[SiH2]N=C1Br < Cc1[nH][siH]nc1Br < C=C1[N-][SiH2][NH+]=C1Br < BrCC1=C=N[SiH2]N1 < [CH-]=C1[NH2+][SiH2]N=C1Br
0.0, 2.6 ± 0.5, 15.3 ± 0.6, 32.3 ± 0.5, 60.1 ± 2.1, 70.8 ± 0.5

C=C1C=C(C)[C@H](N)[C@H]1CC < CC[C@H](C=N)C1=C[C@H]1CC < CC[C@H]1C2=C[C@H]2[C@H](C)[C@@H]1N
0.0, 50.9 ± 0.7, 54.0 ± 0.7

O=Cc1ncncc1O < O=CC1=C([O-])C=[N+]=CN1 < O=CC1=NCN=CC1=O < O=CC1=NC=NCC1=O < O=CC1=NCN=C=C1O
0.0, 15.0 ± 0.7, 32.7 ± 0.6, 33.2 ± 0.6, 83.4 ± 2.1

CCC(=O)CC(C)(C)C < C=C(CC(C)(C)C)OC < CC(C)(C)CC1CCO1
0.0, 21.0 ± 0.4, 26.5 ± 0.4